Computed activation energies (gas phase, electronic energies; relative to separate molecules; closed-shell steps only; from a machine-learned potential)

{
  "reactant": "CC1(O)CC=N1.COC(C)(N)S",
  "reactions_ev": [
    {
      "product": "C=N[C@](C)(O)CN[C@@](C)(S)OC",
      "barrier": 3.49,
      "error": 0.09
    },
    {
      "product": "COC(C)(S)N/C=N\\C(C)(C)O",
      "barrier": 4.1,
      "error": 0.04
    }
  ]
}

{
  "reactant": "C=C/C=C\\OC.C=CC(=O)CCCl",
  "reactions_ev": [
    {
      "product": "CO[C@H]1C=CCC[C@@H]1C(=O)CCCl",
      "barrier": 0.72,
      "error": 0.04,
      "type": "[4+2] cycloaddition"
    },
    {
      "product": "C=C[C@H]1OC(CCCl)=CC[C@H]1OC",
      "barrier": 1.25,
      "error": 0.04,
      "type": "[4+2] cycloaddition"
    },
    {
      "product": "C=CC(O)(CC=C=COC)CCCl",
      "barrier": 2.16,
      "error": 0.04,
      "type": "addition"
    }
  ]
}